Easiest reactions found, calculated (gas phase, electronic energies; reactants and products apart; closed-shell steps only; machine-learned potential)

CC/N=C/C[BH2-]/[S+]=C(C)\N=C\Br
→ CC/N=C/CBS/C(C)=N\CBr: barrier 7.4 ± 0.8 kcal/mol, ΔE = -30.2 ± 0.8 kcal/mol
C/C(=C/C=S)CO
→ CC(/C=C\S)=C\O: barrier 23.5 ± 0.5 kcal/mol, ΔE = -1.1 ± 0.5 kcal/mol
→ CC1(CO)C=CS1: barrier 29.3 ± 0.5 kcal/mol, ΔE = +2.8 ± 0.5 kcal/mol
→ CC1=CC(S)OC1: barrier 30.0 ± 0.5 kcal/mol, ΔE = -7.7 ± 0.5 kcal/mol
→ CC1(/C=C\S)CO1: barrier 32.0 ± 0.5 kcal/mol, ΔE = +13.2 ± 0.5 kcal/mol
→ C=C(C)/C=C\SO: barrier 56.3 ± 0.6 kcal/mol, ΔE = +9.9 ± 0.5 kcal/mol
→ C=C(/C=C/S)CO: barrier 67.4 ± 0.5 kcal/mol, ΔE = +2.6 ± 0.5 kcal/mol
C=C=C(C=S)C1CC1
→ C=C1SC=C1C1CC1: barrier 24.4 ± 0.6 kcal/mol, ΔE = -7.5 ± 0.6 kcal/mol
→ C#C/C(=C\S)C1CC1: barrier 31.9 ± 0.6 kcal/mol, ΔE = +1.7 ± 0.6 kcal/mol
→ C=C1CCC=C1C=S: barrier 55.0 ± 0.6 kcal/mol, ΔE = -37.2 ± 0.6 kcal/mol
→ C#C/C(C=S)=C\CC: barrier 61.0 ± 2.1 kcal/mol, ΔE = -6.8 ± 0.6 kcal/mol
C=C(OC)SCF
→ COC(=S)CCF: barrier 73.5 ± 0.5 kcal/mol, ΔE = -17.5 ± 0.5 kcal/mol
→ C=C(F)OC.C=S: barrier 78.0 ± 0.5 kcal/mol, ΔE = +21.3 ± 0.5 kcal/mol
→ C#CSCF.CO: barrier 81.6 ± 0.5 kcal/mol, ΔE = +36.0 ± 0.5 kcal/mol
C1=NOCCO1.CCCOSO
→ OSOCCCC1NOCCO1: barrier 88.8 ± 0.8 kcal/mol, ΔE = -8.5 ± 0.8 kcal/mol
B/N=C1\N=C(S)N[C@H]2O[C@@H]12
→ B/N=C(/N=C=S)[C@@H]1O[C@@H]1N: barrier 44.5 ± 0.7 kcal/mol, ΔE = +7.2 ± 0.7 kcal/mol
→ B/N=C1\N=C(S)N=CC1O: barrier 59.2 ± 0.7 kcal/mol, ΔE = -1.4 ± 0.7 kcal/mol
→ [BH2-]=NC1=NC([SH2+])=N[C@H]2O[C@@H]12: barrier 59.6 ± 0.7 kcal/mol, ΔE = +51.7 ± 0.7 kcal/mol
→ BN=C1N=C(S)N=CC1O: barrier 59.7 ± 0.7 kcal/mol, ΔE = -1.0 ± 0.7 kcal/mol
→ BN=C1CC(=O)NC(S)=N1: barrier 60.0 ± 2.1 kcal/mol, ΔE = -36.2 ± 0.7 kcal/mol
→ B=NC1=CC(O)NC(S)=N1: barrier 75.8 ± 1.0 kcal/mol, ΔE = -19.1 ± 0.7 kcal/mol
CC/C(=C/O)OC=S
→ CC[C@]1(C=O)O[C@H]1S: barrier 27.1 ± 0.6 kcal/mol, ΔE = +6.1 ± 0.6 kcal/mol
→ CCC1=COC(S)O1: barrier 38.8 ± 0.6 kcal/mol, ΔE = -1.1 ± 0.6 kcal/mol
→ [CH]SC(O)C(=O)CC: barrier 48.9 ± 0.6 kcal/mol, ΔE = +35.2 ± 0.6 kcal/mol
→ CC=C=CO.O=CS: barrier 53.6 ± 0.6 kcal/mol, ΔE = +27.5 ± 0.6 kcal/mol
→ CC/C(O)=C/OC=S: barrier 57.7 ± 0.6 kcal/mol, ΔE = +0.1 ± 0.6 kcal/mol
BCC1=C2CC12.CCC1=C(F)N2CN12
→ CCC12C(F)N3C[N+]31[BH2-]CC21C2=CC21: barrier 25.7 ± 1.0 kcal/mol, ΔE = -45.2 ± 1.0 kcal/mol
C=C1CCC(F)C(C)=C1CO
→ CC1=C(CO)C(C)=C(F)CC1: barrier 70.2 ± 0.8 kcal/mol, ΔE = -0.6 ± 0.8 kcal/mol
→ C=C=C(CO)/C(C)=C(/F)CC: barrier 121.7 ± 0.8 kcal/mol, ΔE = +34.3 ± 0.8 kcal/mol
C1=COCC2CCNCC=12
→ C#CC1=CCCNC1.C=O: barrier 33.9 ± 0.7 kcal/mol, ΔE = +3.1 ± 0.7 kcal/mol
→ C#C[C@H]1CNCC[C@@H]1C=O: barrier 51.5 ± 0.7 kcal/mol, ΔE = -25.0 ± 0.7 kcal/mol
→ C1=C[C@]23CN2CC[C@H]3CO1: barrier 57.8 ± 0.7 kcal/mol, ΔE = -27.6 ± 0.7 kcal/mol
→ C#CC1=C(CO)CCNC1: barrier 62.9 ± 0.7 kcal/mol, ΔE = -17.8 ± 0.7 kcal/mol
CCC(F)=C=NC
→ C[NH+]1[C-]=C(F)CC1: barrier 60.8 ± 2.1 kcal/mol, ΔE = +30.1 ± 0.5 kcal/mol
→ CC=C=C=NC.F: barrier 71.6 ± 0.5 kcal/mol, ΔE = +16.8 ± 0.5 kcal/mol
→ C=NC#CCC.F: barrier 80.1 ± 0.6 kcal/mol, ΔE = +14.8 ± 0.5 kcal/mol
→ C=NC#CF.CC: barrier 109.7 ± 0.5 kcal/mol, ΔE = +47.4 ± 0.5 kcal/mol
C=C1CC(C)(C)CN1
→ CC1=NCC(C)(C)C1: barrier 64.0 ± 0.6 kcal/mol, ΔE = -8.1 ± 0.6 kcal/mol
→ C=C1[CH-]C(C)(C)C[NH2+]1: barrier 81.0 ± 0.6 kcal/mol, ΔE = +56.4 ± 0.6 kcal/mol
→ CC12CC[C-](C1)[NH2+]C2: barrier 97.9 ± 0.6 kcal/mol, ΔE = +54.6 ± 0.6 kcal/mol